Computed reactions and their energies (gas phase, no zero-point energy; reactants and products apart; closed-shell steps only; ±0.7 kcal/mol)

Reactions of C1=NOO1.C=C(O)/C=N/C

| product | reaction energy (kcal/mol) | kind |
|---|---|---|
| CN/C=C(/O)CC1=NOO1 | -14 | addition |

---

Reactions of CN(SN)S/C(C=N)=C/N

| product | reaction energy (kcal/mol) | kind |
|---|---|---|
| CNS/C(C=N)=C/N.N=S | 39 |  |
| CN(SN)SC(C=N)C=N | 15 | [1,3] hydrogen shift |
| N/C=C1/SN(SN)CC1N | 1 |  |
| CN1SNC(N)/C(=C\[NH-])[SH+]1 | 46 |  |

---

Reactions of C=NC(C)(C)B(C)C

| product | reaction energy (kcal/mol) | kind |
|---|---|---|
| CB(C)CN=C(C)C | -8 | [1,3] shift of a group |
| C=NC(=C)C.CBC | 28 |  |

---

Reactions of C=C1CC1SC.C=C=C=CC=C

| product | reaction energy (kcal/mol) | kind |
|---|---|---|
| C#C/C(=C\C=C)C[C@@H]1C[C@@H]1SC | -46 | addition |
| C=C=C=C[C@@H](C)CC1=C[C@H]1SC | -11 | addition |